Easiest reactions found, calculated (gas phase, electronic energies; reactants and products apart; closed-shell steps only; from a machine-learned potential)

CC/C(C)=C(\CO)CF
  C=C(CC)C(=C)CO.F   ΔE +9.2 ± 0.6 kcal/mol, barrier 58.6 ± 0.7 kcal/mol  (loss of hydrogen fluoride)

* * *

C#COC(C)(C)CC
  C=C(C)CC.C=C=O   ΔE -12.3 ± 0.4 kcal/mol, barrier 31.0 ± 0.3 kcal/mol  (loss of ketene)
  C=C=O.CC=C(C)C   ΔE -13.4 ± 0.4 kcal/mol, barrier 31.6 ± 0.3 kcal/mol  (loss of ketene)
  C#CO.C=C(C)CC   ΔE +21.3 ± 0.3 kcal/mol, barrier 51.7 ± 0.3 kcal/mol

* * *

C=C=C(N)CS
  C=CC1(N)CS1   ΔE -14.7 ± 0.4 kcal/mol, barrier 27.0 ± 0.4 kcal/mol
  C=CC(=N)CS   ΔE -16.2 ± 0.4 kcal/mol, barrier 52.0 ± 0.4 kcal/mol  ([1,3] hydrogen shift)

* * *

O=C1OC=C2CC1P(F)C2
  O=C[C@@]12C[C@@H](C1=O)P(F)C2   ΔE -0.3 ± 0.7 kcal/mol, barrier 43.2 ± 0.7 kcal/mol  ([1,3] shift of a group)
  C=C(C=O)CP(F)C=C=O   ΔE +2.5 ± 0.7 kcal/mol, barrier 44.5 ± 0.7 kcal/mol
  F.O=C1OC2C34CC1=P23C4   ΔE +81.4 ± 0.7 kcal/mol, barrier 76.4 ± 0.8 kcal/mol  (loss of hydrogen fluoride)
  F.O=C1OC=C2C=PC1C2   ΔE +50.2 ± 0.7 kcal/mol, barrier 78.0 ± 0.7 kcal/mol  (loss of hydrogen fluoride)

* * *

C/C=C(\CO)C(O)CC
  C=CC(=C)C(O)CC.O   ΔE +9.2 ± 0.4 kcal/mol, barrier 61.6 ± 0.4 kcal/mol  (loss of water)
  C/C=C(/C=C/C)CO.O   ΔE +9.3 ± 0.4 kcal/mol, barrier 68.8 ± 0.4 kcal/mol  (loss of water)
  C/C=C(/C=O)CO.CC   ΔE +7.6 ± 0.4 kcal/mol, barrier 85.5 ± 0.4 kcal/mol  (loss of ethane)
  C/C=C\CO.CCC=O   ΔE +15.3 ± 0.4 kcal/mol, barrier 86.0 ± 0.4 kcal/mol
  C/C=C/C(O)CC.C=O   ΔE +18.6 ± 0.4 kcal/mol, barrier 87.4 ± 0.4 kcal/mol  (loss of formaldehyde)
  C[C@@H]1CC[C@H](O)[C@H]1CO   ΔE -16.5 ± 0.4 kcal/mol, barrier 103.9 ± 0.4 kcal/mol

* * *

C=NC(O)F
  C=NC=O.F   ΔE +9.2 ± 0.3 kcal/mol, barrier 38.2 ± 0.4 kcal/mol  (loss of hydrogen fluoride)
  C=N.O=CF   ΔE +9.6 ± 0.3 kcal/mol, barrier 42.8 ± 0.4 kcal/mol
  O/C=N/CF   ΔE -5.6 ± 0.3 kcal/mol, barrier 49.8 ± 0.4 kcal/mol  ([1,3] shift of a group)
  OC/N=C\F   ΔE +3.0 ± 0.3 kcal/mol, barrier 70.2 ± 0.4 kcal/mol  ([1,3] shift of a group)
  CN1OC1F   ΔE +44.7 ± 0.3 kcal/mol, barrier 88.9 ± 2.0 kcal/mol
  C=NC(=O)F.[H][H]   ΔE +18.1 ± 0.3 kcal/mol, barrier 90.2 ± 0.3 kcal/mol  (loss of hydrogen)

* * *

CN1CCONS1
  CN(CCO)S#N   ΔE -13.6 ± 0.5 kcal/mol, barrier 33.4 ± 2.1 kcal/mol
  CN1CCO[NH+]1[S-]   ΔE +25.3 ± 0.5 kcal/mol, barrier 51.1 ± 2.1 kcal/mol  ([1,2] shift of a group)
  C=CN(C)SNO   ΔE +2.2 ± 0.5 kcal/mol, barrier 84.2 ± 0.5 kcal/mol

* * *

CC(C)(S)OC(C)(C)NO
  CC(C)(O)NO.CC(C)=S   ΔE +4.5 ± 0.7 kcal/mol, barrier 35.8 ± 0.7 kcal/mol
  CC(C)(O)S.CC(C)=NO   ΔE -2.9 ± 0.7 kcal/mol, barrier 43.5 ± 0.7 kcal/mol
  CC(C)(S)OC(C)(C)[NH2+][O-]   ΔE +13.7 ± 0.7 kcal/mol, barrier 48.0 ± 0.7 kcal/mol  ([1,2] hydrogen shift)
  C=C(C)NO.CC(C)(O)S   ΔE +12.3 ± 0.7 kcal/mol, barrier 51.6 ± 0.7 kcal/mol
  C=C(C)S.CC(C)(O)NO   ΔE +8.9 ± 0.7 kcal/mol, barrier 60.6 ± 0.7 kcal/mol
  CC(C)(S)NO.CC(C)=O   ΔE +0.1 ± 0.7 kcal/mol, barrier 64.4 ± 0.7 kcal/mol  (loss of acetone)
  CNC(C)(O)OC(C)(C)S   ΔE -34.3 ± 0.7 kcal/mol, barrier 84.2 ± 0.7 kcal/mol

* * *

C=C(O)C(=C)NO
  C=C([O-])/C(C)=[NH+]\O   ΔE +18.4 ± 0.5 kcal/mol, barrier 39.0 ± 0.5 kcal/mol  ([1,4] hydrogen shift)
  ONC1=C(O)CC1   ΔE +7.8 ± 0.5 kcal/mol, barrier 44.0 ± 0.5 kcal/mol  (ring closure (ring of 4))
  C=C(O)/C(C)=N\O   ΔE -14.7 ± 0.5 kcal/mol, barrier 54.6 ± 0.5 kcal/mol  ([1,3] hydrogen shift)

* * *

CC(C)(Cl)OOSS
  CC(C)=O.O=S(S)Cl   ΔE -41.7 ± 0.6 kcal/mol, barrier 7.6 ± 2.1 kcal/mol  (loss of acetone)

* * *

C#[N+][O-].COS(=O)(=O)OCF
  COS1(=O)(OCF)OC=NO1   ΔE +12.8 ± 0.8 kcal/mol, barrier 46.7 ± 0.8 kcal/mol  ([3+2] cycloaddition)
  COS(=O)(=O)OCF.[C-]#[N+]O   ΔE +14.7 ± 0.8 kcal/mol, barrier 56.8 ± 0.8 kcal/mol  (hydrogen shift, carried by another molecule)
  CO/N=C\OS(=O)(=O)OCF   ΔE -19.3 ± 0.8 kcal/mol, barrier 58.8 ± 0.8 kcal/mol
  C#N.O=S(=O)(OCO)OCF   ΔE -51.0 ± 0.8 kcal/mol, barrier 68.4 ± 0.8 kcal/mol
  C#N.COS(=O)(=O)[O+]([O-])CF   ΔE +63.2 ± 0.8 kcal/mol, barrier 74.1 ± 0.8 kcal/mol  (substitution at oxygen)

* * *

COP.Clc1nnn[nH]1
  CO[PH3]n1nnc(Cl)n1   ΔE -6.2 ± 0.6 kcal/mol, barrier 17.5 ± 0.7 kcal/mol  (addition)
  COPN1NN=C(Cl)N1   ΔE +9.7 ± 0.6 kcal/mol, barrier 47.9 ± 2.1 kcal/mol  (addition)
  COPCl.c1nnn[nH]1   ΔE -29.8 ± 0.6 kcal/mol, barrier 53.3 ± 0.6 kcal/mol
  COPN1N=NNC1Cl   ΔE -18.7 ± 0.6 kcal/mol, barrier 56.8 ± 0.7 kcal/mol  (addition)